Computed barriers and reaction energies (gas phase, no zero-point energy; reactants and products apart; closed-shell steps only; machine-learned potential)

CCC[C:2]([SiH2]C[NH2:3])=[CH2:1]>>CCC[C:2]1([CH3:1])[SiH2]C[NH:3]1
broken N3–H4; formed C1–H4, C2–N3
Ea = 89.8 ± 0.6 kcal/mol   reaction energy 6.7 ± 0.6 kcal/mol

C=[C:1](CC[CH3:2])[SiH2:3]CN>>C=[CH:1]CC[CH2:2][SiH2:3]CN
broken C1–Si3, C2–H4; formed C1–H4, C2–Si3
Ea = 93.1 ± 0.6 kcal/mol   reaction energy 2.9 ± 0.6 kcal/mol

NC[SiH2][C:2](CC[CH3:3])=[CH2:1]>>NC[SiH2][CH:2]1CC[CH2:3][CH2:1]1
broken C3–H4; formed C1–C3, C2–H4
Ea = 96.2 ± 0.6 kcal/mol   reaction energy -13.1 ± 0.6 kcal/mol

C1CCC(=[S:3])C(=[C:2]=N[CH3:1])C1>>C1CCC([SH:3])=C([C:2]2=N[CH2:1]2)C1
broken C1–H4; formed C1–C2, S3–H4
Ea = 44.1 ± 0.7 kcal/mol   reaction energy 9.5 ± 0.7 kcal/mol

S=C1CCCC[C:3]1=C=[N:2][CH3:1]>>S=C1CCCC[C:3]1(C#[N:2])[CH3:1]
broken C1–N2; formed C1–C3
Ea = 48.7 ± 2.1 kcal/mol   reaction energy -26.3 ± 0.7 kcal/mol

CN=C=[C:1]1C(=[S:4])CC[CH2:3][CH2:2]1>>CN=C=[C:1]=C(CC[CH:3]=[CH2:2])[SH:4]
broken C1–C2, C3–H5; formed S4–H5
Ea = 82.3 ± 0.7 kcal/mol   reaction energy 39.7 ± 0.7 kcal/mol

C/C(=[CH:3]/Br)[CH2:4]N.CC1N=C[C:2]1=[CH2:1]>>C/C([C@@H:3](Br)[CH2:1][C@@H:2]1C=N[C@@H]1C)=[CH:4]\N
broken C4–H5; formed C1–C3, C2–H5
Ea = 33.3 ± 0.8 kcal/mol   reaction energy -31.9 ± 0.8 kcal/mol

C/C(=[CH:3]/Br)[CH2:4]N.CC1N=C[C:2]1=[CH2:1]>>C/C([C@@H:3](Br)[CH2:1][C@H:2]1C=N[C@@H]1C)=[CH:4]\N
broken C4–H5; formed C1–C3, C2–H5
Ea = 33.5 ± 0.8 kcal/mol   reaction energy -32.2 ± 0.8 kcal/mol

CS(=O)([CH2:1]CC[C:3](N)=[O:4])=[O:2]>>CS1(=O)=[CH:1]CC[C:3](N)([OH:4])[O:2]1
broken C1–H5; formed O2–C3, O4–H5
Ea = 59.8 ± 0.7 kcal/mol   reaction energy 59.4 ± 0.7 kcal/mol

NC(=O)CCCS(=O)([CH3:1])=[O:2]>>NC(=O)CCCS(=O)(=[CH2:1])[OH:2]
broken C1–H3; formed O2–H3
Ea = 65.6 ± 0.7 kcal/mol   reaction energy 49.2 ± 0.7 kcal/mol

CS(=O)([CH2:1]CCC(N)=O)=[O:2]>>CS(=O)(=[CH:1]CCC(N)=O)[OH:2]
broken C1–H3; formed O2–H3
Ea = 68.8 ± 0.7 kcal/mol   reaction energy 50.0 ± 0.7 kcal/mol

CS(=O)(=O)CC[CH2:1][C:2](=O)[NH2:3]>>CS(=O)(=O)CC[CH3:1].O=[C:2]=[NH:3]
broken C1–C2, N3–H4; formed C1–H4
Ea = 89.3 ± 0.7 kcal/mol   reaction energy 19.0 ± 0.7 kcal/mol